Lowest calculated barriers found (electronic energies, gas phase; reactants and products apart; closed-shell steps only; machine-learned potential, ±0.5 kcal/mol)

CC(C)CCc1ccc(N)cc1
1. CC(C)CCC1=CCC(=N)C=C1; Ea = 81.4 kcal/mol, ΔE = +26.9 kcal/mol  ([1,3] hydrogen shift)
FCC1CCC1=S
1. FCC1CC=C1S; Ea = 56.4 kcal/mol, ΔE = +6.1 kcal/mol
2. FCC1=C(S)CC1; Ea = 56.6 kcal/mol, ΔE = +5.3 kcal/mol
3. C=C1CCC1=S.F; Ea = 60.1 kcal/mol, ΔE = +10.3 kcal/mol  (loss of hydrogen fluoride)
4. F/C=C\CCC=S; Ea = 66.8 kcal/mol, ΔE = +1.3 kcal/mol
5. FC1CCC(=S)C1; Ea = 78.1 kcal/mol, ΔE = -22.8 kcal/mol
C[C@H]1NB(S)NC2=C[C@]21S
1. C=C1NB(S)NC(C)C1=S; Ea = 28.4 kcal/mol, ΔE = -42.9 kcal/mol
2. CC1NB(S)NC=CC1=S; Ea = 53.4 kcal/mol, ΔE = -46.1 kcal/mol
B/C(Cl)=C(/C)OC
1. CC1=[O+]C[BH2-]C1Cl; Ea = 47.7 kcal/mol, ΔE = +1.8 kcal/mol
2. BC(C)(Cl)C(C)=O; Ea = 55.5 kcal/mol, ΔE = -15.3 kcal/mol  ([1,3] shift of a group)
3. C[C@H]1OCB[C@@H]1Cl; Ea = 72.4 kcal/mol, ΔE = -18.4 kcal/mol
CSCCC(N)=O
1. CSCCC(=N)O; Ea = 46.0 kcal/mol, ΔE = +11.5 kcal/mol  ([1,3] hydrogen shift)
2. CSC/C=C(\N)O; Ea = 62.9 kcal/mol, ΔE = +21.4 kcal/mol  ([1,3] hydrogen shift)
3. CSC/C=C(/N)O; Ea = 69.8 kcal/mol, ΔE = +21.1 kcal/mol  ([1,3] hydrogen shift)
4. NC1(O)CCSC1; Ea = 73.9 kcal/mol, ΔE = +7.1 kcal/mol
5. N.O=C1CCSC1; Ea = 77.4 kcal/mol, ΔE = +14.9 kcal/mol  (loss of ammonia)
6. CSCC=C=O.N; Ea = 81.2 kcal/mol, ΔE = +37.9 kcal/mol  (loss of ammonia)
7. CCSC.N=C=O; Ea = 86.4 kcal/mol, ΔE = +16.1 kcal/mol  (loss of isocyanic acid)
C=C=C/C=C/N.ON1CC1=S
1. C=C1C=C[C@H](N)S[C@]12CN2O; Ea = 5.4 kcal/mol, ΔE = -57.8 kcal/mol  ([4+2] cycloaddition)